Computed reactions and barriers (electronic energies, gas phase; relative to separate molecules; products apart, ions in contact)

C[CH2:3]/N=[CH:4]/CO.N[C:1](O)=[C:2]=C=S>>C/[CH:3]=N/[C@@H:4](CO)[C@:1](N)(O)[CH:2]=C=S
broken C3–H5; formed C1–C4, C2–H5
ΔE -17 ± 1 kcal/mol; barrier 39 ± 1 kcal/mol

C=C(C[CH2:2]C#N)[O-:1]>>C=C(C[CH-:2]C#N)[OH:1]
broken C2–H3; formed O1–H3
ΔE 15 ± 1 kcal/mol; barrier 16 ± 1 kcal/mol

C=C(C[CH2:2][C:3]#N)[O-:1]>>C=C1C[CH2:2][O:1]1.N#[C-:3]
broken C2–C3; formed O1–C2
ΔE 35 ± 1 kcal/mol; barrier 48 ± 1 kcal/mol

C=C([O-:1])[CH2:2]CC#N>>C=C([OH:1])[CH-:2]CC#N
broken C2–H3; formed O1–H3
ΔE 29 ± 1 kcal/mol; barrier 50 ± 1 kcal/mol

N#CCCC(=[CH2:1])[O-:2]>>N#CCCC(=[CH-:1])[OH:2]
broken C1–H3; formed O2–H3
ΔE 43 ± 1 kcal/mol; barrier 63 ± 1 kcal/mol

[O-]C(=[CH2:1])[CH2:2][CH2:3]C#[N:4]>>[O-]C([CH2:1][N:4]=C=[CH2:3])=[CH2:2]
broken C2–C3; formed C1–N4
ΔE 38 ± 1 kcal/mol; barrier 63 ± 1 kcal/mol

CC(/C=[N:1]/C)=C(\C1CN1)[NH2:2]>>C/C(=C/[NH:1]C)C(C1CN1)=[NH:2]
broken N2–H3; formed N1–H3
ΔE 4 ± 1 kcal/mol; barrier 13 ± 1 kcal/mol

C/N=C/C(C)=C(\N)[CH:1]1[CH2:2][NH:3]1>>C/N=C/C(C)=C(\N)[CH2:1][CH:2]=[NH:3]
broken C1–N3, C2–H4; formed C1–H4
ΔE -14 ± 1 kcal/mol; barrier 56 ± 2 kcal/mol

C/N=C/C(=C(\N)[CH:2]1C[NH:3]1)[CH3:1]>>C/N=C/C(/C(N)=[CH:2]\C[NH2:3])=[CH2:1]
broken C1–H4, C2–N3; formed N3–H4
ΔE -2 ± 1 kcal/mol; barrier 57 ± 2 kcal/mol

C/N=C/C(C)=C(\N)[CH:1]1[CH2:2][NH:3]1>>C/N=C/C(C)=C(\N)[CH2:1][N:3]=[CH2:2]
broken C1–C2, N3–H4; formed C1–H4
ΔE -6 ± 1 kcal/mol; barrier 74 ± 1 kcal/mol

C/N=C/C(=C(\N)[CH:2]1N[CH2:3]1)[CH3:1]>>C/N=C/C(/C(N)=[CH:2]/N[CH3:3])=[CH2:1]
broken C1–H4, C2–C3; formed C3–H4
ΔE 0 ± 1 kcal/mol; barrier 76 ± 1 kcal/mol

C/N=C/[C:1](C)=[C:2](\N)C1N[CH2:3]1>>C/N=C/[C@@H:1](C)[C@@:2]1(N)[C@@H]2N[C@@H:3]21
broken C3–H4; formed C1–H4, C2–C3
ΔE 37 ± 1 kcal/mol; barrier 77 ± 1 kcal/mol

NS[C:1]1=[C:2](C[SH:3])OCC1>>NS[C@H:1]1CCO[C@@:2]12C[S:3]2
broken S3–H4; formed C1–H4, C2–S3
ΔE 2 ± 1 kcal/mol; barrier 45 ± 1 kcal/mol

S[CH2:3]C1=C([S:2][NH2:1])CCO1>>S/[CH:3]=C1/OCCC1=[S:2].[NH3:1]
broken N1–S2, C3–H4; formed N1–H4
ΔE 4 ± 1 kcal/mol; barrier 47 ± 1 kcal/mol

S[CH2:3]C1=C([S:2][NH2:1])CCO1>>S/[CH:3]=C1\OCCC1=[S:2].[NH3:1]
broken N1–S2, C3–H4; formed N1–H4
ΔE 2 ± 1 kcal/mol; barrier 58 ± 2 kcal/mol

NSC1=C(CS)[O:1][CH2:2][CH2:3]1>>NS/C(C(CS)=[O:1])=[CH:3]/[CH3:2]
broken O1–C2, C3–H4; formed C2–H4
ΔE 1 ± 1 kcal/mol; barrier 69 ± 1 kcal/mol

SC[C:2]1=C(S[NH2:1])CCO1>>SC[CH:2]1OCC[C-]1[S+]=[NH:1]
broken N1–H3; formed C2–H3
ΔE 21 ± 1 kcal/mol; barrier 81 ± 2 kcal/mol

C[CH:1](C#CSCCl)O[O:2][Cl:3]>>C[C:1](=C=C=[S+]CCl)O[O-:2].[ClH:3]
broken C1–H4, O2–Cl3; formed Cl3–H4
ΔE -6 ± 1 kcal/mol; barrier 30 ± 2 kcal/mol

C=C(CC(=C)[CH3:2])[O-:1]>>C=C(CC([CH2-])=[CH2:2])[OH:1]
broken C2–H3; formed O1–H3
ΔE 21 ± 1 kcal/mol; barrier 21 ± 1 kcal/mol

C=C(CC([O-])=[CH2:1])[CH3:2]>>[CH2-]C(CC(=O)[CH3:1])=[CH2:2]
broken C2–H3; formed C1–H3
ΔE 16 ± 1 kcal/mol; barrier 33 ± 1 kcal/mol

C=C(C)[CH2:2]C(=C)[O-:1]>>C=C(C)[CH-:2]C(=C)[OH:1]
broken C2–H3; formed O1–H3
ΔE 19 ± 1 kcal/mol; barrier 42 ± 1 kcal/mol

C=C([O-:1])[CH2:2][C:3](=C)C>>C=C([O:1][C:3](=C)C)[CH2-:2]
broken C2–C3; formed O1–C3
ΔE 38 ± 1 kcal/mol; barrier 58 ± 1 kcal/mol